Calculated reactions (gas phase, electronic energies; relative to separate molecules; closed-shell steps only)

{
  "reactant": "O=C1[C@@H]2[C@@H]1C2(F)F",
  "reactions_ev": [
    {
      "product": "O=C=CC=C(F)F",
      "barrier": 1.68,
      "error": 0.03
    },
    {
      "product": "O=C1C=C(F)C1F",
      "barrier": 2.04,
      "error": 0.02
    },
    {
      "product": "OC1=C2C1C2(F)F",
      "barrier": 3.69,
      "error": 0.02,
      "type": "[1,3] hydrogen shift"
    }
  ]
}

---

{
  "reactant": "C=CCC(F)CN",
  "reactions_ev": [
    {
      "product": "C[C@@H]1C[C@@H](F)CN1",
      "barrier": 2.4,
      "error": 0.02
    },
    {
      "product": "C[C@@H]1C[C@H](F)CN1",
      "barrier": 2.5,
      "error": 0.02
    },
    {
      "product": "FC1CCCNC1",
      "barrier": 2.59,
      "error": 0.02
    },
    {
      "product": "C=CC/C=C\\N.F",
      "barrier": 2.69,
      "error": 0.02,
      "type": "loss of hydrogen fluoride"
    },
    {
      "product": "C=CC/C=C/N.F",
      "barrier": 2.76,
      "error": 0.02,
      "type": "loss of hydrogen fluoride"
    },
    {
      "product": "C=CC[C-](F)C[NH3+]",
      "barrier": 3.14,
      "error": 0.02,
      "type": "[1,3] hydrogen shift"
    },
    {
      "product": "NCC(F)C1CC1",
      "barrier": 3.46,
      "error": 0.09
    }
  ]
}

---

{
  "reactant": "C[C@@](N)(S)O[C@H]1CN1",
  "reactions_ev": [
    {
      "product": "CC(N)=S.OC1CN1",
      "barrier": 1.44,
      "error": 0.02
    },
    {
      "product": "C[C@@]([NH3+])([S-])O[C@H]1CN1",
      "barrier": 1.5,
      "error": 0.03,
      "type": "[1,3] hydrogen shift"
    },
    {
      "product": "CC(=N)OC1CN1.S",
      "barrier": 1.7,
      "error": 0.02,
      "type": "loss of hydrogen sulfide"
    },
    {
      "product": "CC(=N)S.OC1CN1",
      "barrier": 2.29,
      "error": 0.02
    },
    {
      "product": "C1=NC1.CC(N)(O)S",
      "barrier": 3.02,
      "error": 0.03
    }
  ]
}

---

{
  "reactant": "ClC12CN1N2.NC(=O)CC=S",
  "reactions_ev": [
    {
      "product": "NC(=O)CC([S-])[NH+]1N2CC21Cl",
      "barrier": 0.4,
      "error": 0.03,
      "type": "addition"
    },
    {
      "product": "N[C@@](O)(CC=S)N1N2C[C@]21Cl",
      "barrier": 1.77,
      "error": 0.03,
      "type": "addition"
    }
  ]
}

---

{
  "reactant": "CN1CBN[C@@H](F)[C@@]1(C)N",
  "reactions_ev": [
    {
      "product": "CNCBNC(F)C(C)=N",
      "barrier": 2.45,
      "error": 0.03
    },
    {
      "product": "C[NH+]1CBN[C-](F)C1(C)N",
      "barrier": 2.85,
      "error": 0.03,
      "type": "hydrogen shift"
    },
    {
      "product": "CN1CBN[C-](F)C1(C)[NH3+]",
      "barrier": 3.14,
      "error": 0.03,
      "type": "[1,3] hydrogen shift"
    }
  ]
}

---

{
  "reactant": "CC[Si]1(C(=O)S)CC1",
  "reactions_ev": [
    {
      "product": "CC[Si]1(C(O)=S)CC1",
      "barrier": 1.28,
      "error": 0.02,
      "type": "[1,3] hydrogen shift"
    },
    {
      "product": "CC[Si]1(S)CC1.[C-]#[O+]",
      "barrier": 1.37,
      "error": 0.02,
      "type": "loss of carbon monoxide"
    },
    {
      "product": "CC[SiH]1CC1.O=C=S",
      "barrier": 2.58,
      "error": 0.02
    },
    {
      "product": "C/C=[Si](/CC)C(=O)S",
      "barrier": 3.11,
      "error": 0.09
    }
  ]
}